Lowest calculated barriers found (electronic energies, gas phase; products apart)

reaction, barrier, reaction energy (kJ/mol)
CCC1(C=N)CN1>>C=[NH+][C-](C=N)CC  167 ± 2  +34 ± 2
CCC1(C=N)CN1>>CC[C@]12CN1[C@@H]2N  205 ± 2  +65 ± 2
CCC1(C=N)CN1>>C=N/C(=C\N)CC  206 ± 3  -21 ± 2
CCC1(C=N)CN1>>CC/C(C=N)=C/N  245 ± 9  -84 ± 2
CCC1(C=N)CN1>>CCC1([C-]=N)C[NH2+]1  276 ± 2  +263 ± 2
CCC1(C=N)CN1>>CCC1CN1.[C-]#[NH+]  395 ± 2  +118 ± 2
CCC1(C=N)CN1>>C#N.CCC1CN1  429 ± 9  +55 ± 2
CC1CC[S+]2[BH2-]C2(C)C1>>C[C@H]1CCSB[C@@H](C)C1  140 ± 3  -72 ± 3
CC1CC[S+]2[BH2-]C2(C)C1>>C=C1[BH2-][SH+]CCC(C)C1  223 ± 3  +81 ± 3
CC1CC[S+]2[BH2-]C2(C)C1>>C=C1[BH2-][S+]1CCC(C)C  504 ± 3  +115 ± 3
CN[C@H](PS)[C@H]1C[C@@H]1C>>C[NH2+][C@H]([P-]S)[C@H]1C[C@@H]1C  168 ± 3  +111 ± 3
CN[C@H](PS)[C@H]1C[C@@H]1C>>C/N=C/[C@H]1C[C@@H]1C.PS  210 ± 3  +78 ± 3
CN[C@H](PS)[C@H]1C[C@@H]1C>>CN[C@H]1CC[C@H](C)SP1  240 ± 3  -100 ± 3
CN[C@H](PS)[C@H]1C[C@@H]1C>>CCC[C@@H]1[C@H](NC)P1S  273 ± 3  -38 ± 3
CN[C@H](PS)[C@H]1C[C@@H]1C>>CC1CC1C[NH+](C)P[S-]  293 ± 3  +2 ± 3
CN[C@H](PS)[C@H]1C[C@@H]1C>>C/C=C/CC(NC)PS  306 ± 9  -20 ± 3